Computed activation energies (gas phase, no zero-point energy; machine-learned potential)

reactant: C/C=C(\Br)C(C)=C=C=C=N
product: CC1=C(Br)C(C)C(=N)C#C1
barrier: 1.59 ± 0.03 eV

reactant: C/C=C(\Br)C(C)=C=C=C=N
product: C=C(C#CC=N)/C(Br)=C/C
barrier: 2.49 ± 0.03 eV

reactant: C/C=C(\Br)C(C)=C=C=C=N
product: C/C=C(\Br)C(C)=C=C1C=N1
barrier: 2.58 ± 0.03 eV

reactant: C/C=C(\Br)C(C)=C=C=C=N
product: CC/C(Br)=C1\CC1=C=C=N
barrier: 3.05 ± 0.09 eV

reactant: C/C=C(\Br)C(C)=C=C=C=N
product: CC1=C(Br)C1(C)C#CC=N
barrier: 3.21 ± 0.09 eV